Computed reactions, easiest found (gas phase, no zero-point energy; reactants and products apart)

# C=C(N)OC=C=CC

| product | barrier (kcal/mol) | reaction energy (kcal/mol) |
|---|---|---|
| C#CC(C)CC(N)=O | 25.8 ± 0.6 | -34.1 ± 0.6 |
| C/C=C\C=O.C=C=N | 48.8 ± 0.6 | -0.5 ± 0.6 |
| CC=C=COC(C)=N | 59.0 ± 0.6 | -12.0 ± 0.6 |
| C=C=N.CC=C=CO | 63.1 ± 0.6 | 23.0 ± 0.6 |


# CS[C@H]1C[C@](S)(NN)O1

| product | barrier (kcal/mol) | reaction energy (kcal/mol) |
|---|---|---|
| CSC(O)CC(=S)NN | 28.5 ± 0.6 | -25.4 ± 0.6 |
| C=C(S)NN.CSC=O | 30.3 ± 0.6 | 4.4 ± 0.6 |
| CS[C@H]1C[C@@](N)(NS)O1 | 63.1 ± 2.1 | -14.6 ± 0.6 |


# C1NCSCN1.S=NC1CNC1

| product | barrier (kcal/mol) | reaction energy (kcal/mol) |
|---|---|---|
| C=NCNCSSNC1CNC1 | 12.2 ± 0.8 | -26.6 ± 0.8 |


# OC(F)=C=C(Cl)C#CCl

| product | barrier (kcal/mol) | reaction energy (kcal/mol) |
|---|---|---|
| Cl.O=C(F)C#CC#CCl | 19.6 ± 0.6 | -10.7 ± 0.6 |
| O=C(F)C1=C(Cl)C/1=C\Cl | 31.7 ± 0.7 | -20.2 ± 0.6 |
| O=C(F)/C=C(\Cl)C#CCl | 36.2 ± 0.6 | -40.2 ± 0.6 |
| F.O=C=C=C(Cl)C#CCl | 46.3 ± 0.6 | 0.5 ± 0.6 |
| OC#CC(Cl)=C=C(F)Cl | 73.5 ± 0.6 | 7.1 ± 0.6 |


# C=C(C=S)SC(C)SN

| product | barrier (kcal/mol) | reaction energy (kcal/mol) |
|---|---|---|
| CC1S[NH2+]C/C(=C\[S-])S1 | 22.8 ± 0.6 | 11.6 ± 0.6 |
| C=CSN.CC(=S)C=S | 44.4 ± 0.6 | 20.5 ± 0.7 |
| C[C@H]1SN[C@@](C)(C=S)S1 | 45.4 ± 2.1 | -14.9 ± 0.6 |
| C=C(S)C=S.C=CSN | 55.9 ± 0.6 | 21.0 ± 0.6 |
| C=C(C=S)SC(C)=S.N | 57.1 ± 0.6 | 1.9 ± 0.6 |


# O=N[C@H]1SC(=O)[C@H]1C#CC=S

| product | barrier (kcal/mol) | reaction energy (kcal/mol) |
|---|---|---|
| O=C1C=C=C(C=S)O/N=C\S1 | 31.5 ± 0.8 | -4.6 ± 0.8 |
| O=C1S[N+]([O-])=CC1C#CC=S | 37.4 ± 2.1 | -4.2 ± 0.8 |
| O=C=CC#CC=S.O=NC=S | 61.2 ± 0.8 | 36.9 ± 2.1 |